Calculated reaction path (gas phase, electronic energies; ±2 kJ/mol)

CN(CBr)CC(N)O → CN(CBr)CC=O.N (loss of ammonia)

Reactant (Å):
C -0.825 -1.740 -0.364
N -0.731 -0.317 -0.661
C -1.008 0.007 -1.980
Br 0.400 -0.665 -3.336
C 0.442 0.344 -0.111
C 0.302 0.757 1.346
N 1.397 1.571 1.825
O 0.243 -0.417 2.126
H -1.774 -2.118 -0.742
H -0.011 -2.291 -0.847
H -0.778 -1.889 0.707
H -0.991 1.072 -2.166
H -1.907 -0.472 -2.345
H 1.333 -0.290 -0.217
H 0.618 1.251 -0.689
H -0.616 1.340 1.460
H 1.332 2.518 1.478
H 2.287 1.186 1.533
H 0.363 -0.138 3.037

Transition state (Å), 171 kJ/mol above it:
C -0.919 -1.715 -0.342
N -0.761 -0.318 -0.734
C -0.941 -0.069 -2.081
Br 0.554 -0.829 -3.298
C 0.385 0.340 -0.135
C 0.113 0.691 1.321
N 1.390 1.342 1.922
O 0.033 -0.328 2.203
H -1.879 -2.075 -0.706
H -0.121 -2.329 -0.775
H -0.880 -1.779 0.740
H -0.896 0.983 -2.329
H -1.818 -0.561 -2.479
H 1.275 -0.305 -0.192
H 0.586 1.251 -0.703
H -0.694 1.438 1.376
H 1.264 2.260 2.330
H 2.216 1.316 1.335
H 1.169 0.400 2.599

Product (Å), at 30 kJ/mol:
C -1.475 -1.744 -0.623
N -1.000 -0.377 -0.746
C -0.792 0.051 -2.054
Br 0.732 -0.902 -3.027
C 0.069 -0.065 0.179
C -0.446 -0.016 1.596
N 2.259 2.015 1.529
O 0.247 -0.199 2.566
H -2.336 -1.890 -1.272
H -0.698 -2.467 -0.897
H -1.783 -1.930 0.404
H -0.484 1.088 -2.103
H -1.640 -0.162 -2.692
H 0.904 -0.773 0.117
H 0.470 0.929 -0.032
H -1.518 0.233 1.697
H 2.273 2.798 2.170
H 3.193 1.941 1.148
H 2.100 1.186 2.090

Changing bonds at start, saddle and product (Å; atoms numbered as listed): C6–N7 1.45, 1.55, 3.38; O8–H19 0.96, 1.41, 2.36; N7–H19 2.34, 1.18, 1.01